Isomers by computed energy, kcal/mol (gas phase, no zero-point energy; best shapes found; ±0.5 kcal/mol)

O=C(NBr)NCCl  0
O/C(=N/Br)NCCl  5
O/C(=N/CCl)NBr  13
[O-]/C(=N\Br)[NH2+]CCl  25

CPCC(C)=N  0
C=C(N)CPC  4
CP1CC1(C)N  6
C=C([NH3+])[CH-]PC  54
C=C([CH2-])[NH2+]PC  64
[CH-]=C([NH3+])CPC  76

BOC(NC)C(C)C  0
CC(C)C1O[BH2-][NH+]1C  5
[BH3-]O/C(=[NH+]\C)C(C)C  17

CC(=O)C(N)(N)SSC=O  0
C=C(O)C(N)(N)SSC=O  10
C=C(OC=O)C(N)(N)SS  12
C=C1OC(O)SSC1(N)N  15
C=C1OC(O)S(=S)C1(N)N  20
C=C(OC(O)S[S-])C(N)=[NH2+]  21